Loss of formic acid, calculated reaction energy and barrier (electronic energies, gas phase; products apart; closed-shell steps only)

(reaction energy, barrier; eV)
C/C=C(\N=C/O)N(C)OCO | CCC(/N=C\O)=N/C.O=CO | -1.88 ± 0.03 | 1.07 ± 0.03
CNC1(OCO)C=C1C | CNC1=CC1C.O=CO | -0.18 ± 0.03 | 1.71 ± 0.03
CC(=O)OC(O)S | CC(=O)S.O=CO | 0.12 ± 0.02 | 1.99 ± 0.02
OC(O)C#CCS | C#CCS.O=CO | -0.03 ± 0.02 | 2.81 ± 0.02
O[C@H]1C[C@H](O)N(CBr)O1 | C=C(O)NCBr.O=CO | -1.20 ± 0.03 | 2.83 ± 0.03
COC(O)N(C)N | CN(C)N.O=CO | -0.03 ± 0.02 | 2.94 ± 0.02
O=C(O)C(=O)C1=CC1F | O=C=C1C=C1F.O=CO | 2.36 ± 0.03 | 3.57 ± 0.03
CCC(CO)(CO)C(O)O | CCC(CO)CO.O=CO | 0.08 ± 0.02 | 3.63 ± 0.02
N=C(Cc1ccccc1)OCO | N=CCc1ccccc1.O=CO | 0.39 ± 0.04 | 3.77 ± 0.04
N=C(Cc1ccccc1)OCO | N[C]Cc1ccccc1.O=CO | 1.92 ± 0.04 | 3.84 ± 0.04